Isomers, calculated energies in kcal/mol (electronic energies, gas phase; best shapes found)

| isomer | energy |
|---|---|
| C[Si](C)(C)CC(=O)ON=O | 0.0 |
| C[Si](C)(C)CC(=O)[N+](=O)[O-] | 10.5 ± 0.7 |
| C[Si](C)(C)/C=C(\O)[N+](=O)[O-] | 19.1 ± 0.7 |

---

| isomer | energy |
|---|---|
| CCC1CCCCO1 | 0.0 |
| CCCC1CCCO1 | 4.7 ± 0.3 |
| CC/C=C/CCCO | 14.8 ± 0.3 |

---

| isomer | energy |
|---|---|
| C=C(C)C(=O)CCN | 0.0 |
| NCCC(=O)C1CC1 | 4.6 ± 0.6 |
| C=C/C=C(\O)CCN | 7.2 ± 0.6 |
| NC/C=C(\O)C1CC1 | 13.4 ± 0.6 |
| NCCC(O)=C1CC1 | 29.8 ± 0.6 |
| NCC[C@]1(O)[C@H]2C[C@H]21 | 39.9 ± 0.6 |

---

| isomer | energy |
|---|---|
| C/N=C/C(C)=C/CC=O | 0.0 |
| C=N[C@@]1(C)C[C@H]1CC=O | 11.4 ± 0.6 |
| CN1[C@H]2[C@@H](CC=O)[C@]21C | 45.7 ± 0.6 |